Ring closure (ring of 6), calculated (gas phase, electronic energies; closed-shell steps only; ±2 kJ/mol)

(barrier; kJ/mol)
- C=C(C=S)NCC=S → [S-]/C=C1\C[S+]=CCN1: 86
- C#C/C(O)=N\C#N → OC1=C=CN=C=N1: 147
- CNC(=O)/C=C(\F)C(C)=C=S → CNc1cc(F)c(C)c(=S)o1: 259
- C#C/C=C(/CN=C)C(=O)CCl → C=NCC1=C(CCl)OC=C=C1: 146
- C=C=C[N+](=O)OCO → C=C1C=[N+]([O-])OC[OH+]1: 88
- CC(=C=C=O)C(=S)Cl → CC1=C(Cl)SOC#C1: 284